Addition: 15 computed examples (gas phase, no zero-point energy; relative to separate molecules; closed-shell steps only; machine-learned potential)

barrier in kcal/mol
CBC.N#Cc1ccc(C=N)cc1 | CB(C)N=Cc1ccc(C=N)cc1 | 9.3 ± 0.9
C=COC.N=CC(=O)O | COC(C)OC(=O)C=N | 19.8 ± 0.6
CC#CC=N.NO | CC(=C=C[NH-])[NH2+]O | 30.6 ± 0.5
CC(=O)C=N.F | CC(O)(F)C=N | 35.1 ± 0.4
CC1CC=C1F.CNOC(O)=S | CNO[C@](O)(S)[C@@H]1CC(C)=C1F | 35.3 ± 0.9
CC(=O)C=N.c1c[nH]cn1 | C[C@](O)(C=N)[C@H]1C=NC=N1 | 36.3 ± 0.7
CN.CP(C)C=N | CNC(N)P(C)C | 37.5 ± 0.5
C1=CCC=C1.N=C[SiH3] | [SiH2]=CNC1C=CCC1 | 37.8 ± 0.6
N=CC(=O)O.S | N=CC(O)(O)S | 39.6 ± 0.4
C#N.N=CC1CC1 | N=CNC=C1CC1 | 41.5 ± 0.5
CC(=O)OC=N.P | CC(=O)OC(N)P | 45.0 ± 0.6
C#N.N=CF | [C-]#[N+]C(N)F | 47.7 ± 0.4
C=C(C)C=N.C=C/C=C/OC | C=C(C)C(N)CC=C=COC | 50.0 ± 0.8
CNC.CS(=O)(=O)C=N | CN(C)S(C)(=O)(O)C=N | 51.3 ± 0.7
C=C(N)C=C=N.Clc1coc(Cl)n1 | C=C(C=C=N)NC1(Cl)COC(Cl)=N1 | 56.1 ± 0.9